Loss of hydrogen, calculated (gas phase, no zero-point energy; products apart; closed-shell steps only; machine-learned potential)

(barrier, reaction energy; eV)
BNC(C)(OC)OC → COC1(C)NBCO1.[H][H]: 2.49 ± 0.02, 0.34 ± 0.02
C[SiH2]C1C(N)=C1S → C[SiH2]C1C(=N)C1=S.[H][H]: 2.56 ± 0.03, 1.19 ± 0.02
COC[SiH2]C(=N)O → COC[SiH]1OC1=N.[H][H]: 3.12 ± 0.02, 1.38 ± 0.02
C[C@@H]1OCN[C@@H]1S → CC1OCNC1=S.[H][H]: 3.26 ± 0.02, 0.61 ± 0.02
CC(=O)CCCC[SiH3] → CC(=O)C1CCC[SiH2]1.[H][H]: 3.35 ± 0.02, 0.46 ± 0.02
OC1COCN1S → O=C1COCN1S.[H][H]: 3.65 ± 0.02, 0.56 ± 0.02
CCCS → CCC=S.[H][H]: 3.65 ± 0.01, 1.48 ± 0.01
CCCCCO → CCCCC=O.[H][H]: 3.96 ± 0.01, 1.01 ± 0.01
OCCCC(F)(F)F → O=CCCC(F)(F)F.[H][H]: 3.97 ± 0.02, 1.10 ± 0.02
NCCCS → N=CCCS.[H][H]: 4.60 ± 0.02, 1.30 ± 0.02
CCCCF → CC/C=C\F.[H][H]: 4.84 ± 0.02, 1.56 ± 0.02
CCCCF → C/C=C\CF.[H][H]: 5.36 ± 0.02, 1.63 ± 0.02
C=CCCCC → C1=CCCCC1.[H][H]: 5.44 ± 0.09, 0.62 ± 0.01
CCCC(F)F → C/C=C\C(F)F.[H][H]: 5.46 ± 0.02, 1.68 ± 0.02